Isomers, calculated energies in eV (electronic energies, gas phase; best shapes found; machine-learned potential, ±0.02 eV)

isomer,energy
O=C1N=CC1=S,0.00
O=C1SC12C=N2,1.24
O=C1N=C=C1S,2.44

isomer,energy
O=C1CCN=CO1,0.00
O=CN1CCC1=O,0.13
O=C=NCCC=O,0.20
O=C1CCOC=N1,0.26
O=C=CCNC=O,0.63
O=C=CC/N=C\O,1.29
O=CN1CC=C1O,1.50

isomer,energy
O=CC1(Br)CC(C(=O)O)=N1,0.00
O=CC1(Br)C/C(=N/O)C1=O,1.76
O=C=C1CC(Br)(C=O)N1O,2.83
O=CC(Br)(CC#CO)N=O,3.76

isomer,energy
CC(=O)NN(C)C=N,0.00
C/C=N/N(C)C(=N)O,0.15
CC1NN(C)C(=N)O1,0.20
C=CNN(C)C(=N)O,0.77
CC(O)NN(C)C#N,0.87